[R]CC(=O)OP(=O)(O)O: calculated barriers for 28 substituents R (electronic energies, gas phase; lowest routes found; ±0.8 kcal/mol)

R = formyl: O=CCC(=O)OP(=O)(O)O → O=C=CC=O.O=P(O)(O)O

barrier, kcal/mol
N#CCC(=O)OP(=O)(O)O → N#CC=C=O.O=P(O)(O)O: 29.9
O=CCC(=O)OP(=O)(O)O → O=C=CC=O.O=P(O)(O)O: 36.9
CP(C)CC(=O)OP(=O)(O)O → CP(C)C=C=O.O=P(O)(O)O: 37.4
O=C(C[N+](=O)[O-])OP(=O)(O)O → O=C=C[N+](=O)[O-].O=P(O)(O)O: 38.0
CC(=O)CC(=O)OP(=O)(O)O → CC(=O)C=C=O.O=P(O)(O)O: 38.7
O=C(O)CC(=O)OP(=O)(O)O → O=C=CC(=O)O.O=P(O)(O)O: 39.0
C#CCC(=O)OP(=O)(O)O → C#CC=C=O.O=P(O)(O)O: 39.9
CC#CCC(=O)OP(=O)(O)O → CC#CC=C=O.O=P(O)(O)O: 40.4
O=C(CS)OP(=O)(O)O → O=C=CS.O=P(O)(O)O: 40.4
C=CCC(=O)OP(=O)(O)O → C=CC=C=O.O=P(O)(O)O: 41.4
CC(C)(C)CC(=O)OP(=O)(O)O → CC(C)(C)C=C=O.O=P(O)(O)O: 41.5
O=C(Cc1ccco1)OP(=O)(O)O → O=C=Cc1ccco1.O=P(O)(O)O: 41.6
CC(=O)OP(=O)(O)O → C=C=O.O=P(O)(O)O: 41.6
O=C(CC1CCC1)OP(=O)(O)O → O=C=CC1CCC1.O=P(O)(O)O: 41.9
O=C(CBr)OP(=O)(O)O → O=C=CBr.O=P(O)(O)O: 42.1
CC(C)CC(=O)OP(=O)(O)O → CC(C)C=C=O.O=P(O)(O)O: 42.3
NC(=O)CC(=O)OP(=O)(O)O → NC(=O)C=C=O.O=P(O)(O)O: 42.3
C=C(C)CC(=O)OP(=O)(O)O → C=C(C)C=C=O.O=P(O)(O)O: 42.3
CCC(=O)OP(=O)(O)O → CC=C=O.O=P(O)(O)O: 43.0
O=C(CC1CO1)OP(=O)(O)O → O=C=CC1CO1.O=P(O)(O)O: 43.5
O=C(CCO)OP(=O)(O)O → O=C=CCO.O=P(O)(O)O: 44.0
O=C(COC(F)(F)F)OP(=O)(O)O → O=C=COC(F)(F)F.O=P(O)(O)O: 44.3
O=C(CCl)OP(=O)(O)O → O=C=CCl.O=P(O)(O)O: 44.6
O=C(O)CCC(=O)OP(=O)(O)O → O=C=CCC(=O)O.O=P(O)(O)O: 45.8
COCC(=O)OP(=O)(O)O → COC=C=O.O=P(O)(O)O: 46.3
O=C(CCCO)OP(=O)(O)O → O=C=CCCO.O=P(O)(O)O: 47.2
O=C(CF)OP(=O)(O)O → O=C=CF.O=P(O)(O)O: 47.7
O=C(CO)OP(=O)(O)O → O=C=CO.O=P(O)(O)O: 48.0